Isomers by computed energy, kcal/mol (gas phase, no zero-point energy; best shapes found; from a machine-learned potential, ±0.6 kcal/mol)

C/C=C/C(O)=P/C(N)Cl  0
CCC1=C(O)P1C(N)Cl  17
CC=C=C(O)PC(N)Cl  21

C=C/C(=N/O)OO  0
C=C/C(=[NH+]\[O-])OO  14
C=C=C(NO)OO  33

CSC(=O)/C(S)=C(\F)S  0
CSC(=O)C(=S)C(F)S  0
CS[C@]1(O)S[C@H](F)C1=S  14
C/[S+]=C(O)/C([S-])=C(/F)S  30
C[SH+]C(=O)C(=S)C(F)[S-]  41

OC=C=C1CCC[SiH2]1  0
C#CC1(O)CCC[SiH2]1  6
C=C1OC12CCC[SiH2]2  7
C=C1[Si@H]2CCC[C@@]12O  9
C#CC(=O)[SiH2]CCC  14
C=C=C(O)[SiH2]CC=C  16

CCC(O)N(S)[SiH2]O  0
CCC(O)/N=[SH]/O[SiH3]  61
CCC(O)N(S)O[SiH3]  66

OCCC(OC(F)(F)F)c1ccccc1  0
FC(F)(F)O[C@H]1CCO[C@H]2C=CC=C[C@@H]21  21
FC(F)(F)O[C@H]1CCO[C@]12C=CC=CC2  25